Computed reactions and their energies (gas phase, no zero-point energy; products apart; machine-learned potential, ±0.03 eV)

product, reaction energy (eV)

Reactions of C=C/C=C/C(C=O)CCl
C=CC/C=C/CCl.[C-]#[O+]	0.17  (loss of carbon monoxide)
C=C[C@H]1C[C@]1(C=O)CCl	0.27
C=C/C=C/C(=C)C=O.Cl	0.47  (loss of hydrogen chloride)
C=C=C[C@H]1[C@@H](O)[C@@H]1CCl	1.35
C=C/C=C/C(=C/O)CCl	0.09  ([1,3] hydrogen shift)
C/C=C\[C@H]1[C@H](Cl)[C@@H]1C=O	0.39
C/C=C\[C@H]1C(=O)[C@@H]1CCl	0.87